Lowest calculated barriers found (gas phase, electronic energies; relative to the pair in contact; products in contact)

reactant: C=C.C=[O+]C
product: C=[O+]CCC
barrier: 5.7 ± 0.2 kcal/mol
reaction energy: -22.9 ± 0.2 kcal/mol

reactant: C=C.C=[O+]C
product: CC/C=[O+]\C
barrier: 9.4 ± 0.2 kcal/mol
reaction energy: -32.8 ± 0.2 kcal/mol

reactant: C=C.C=[O+]C
product: C[O+]1CCC1
barrier: 12.7 ± 0.2 kcal/mol
reaction energy: -19.5 ± 0.2 kcal/mol

reactant: C=CNC(C)=O.C=[O+]C
product: C=C/[NH+]=C(/C)OC.C=O
barrier: 7.3 ± 0.6 kcal/mol
reaction energy: -21.1 ± 0.6 kcal/mol

reactant: C=CF.C=[O+]C
product: C=[O+]CCCF
barrier: 4.3 ± 0.4 kcal/mol
reaction energy: -17.9 ± 0.4 kcal/mol

reactant: C=CF.C=[O+]C
product: C/[O+]=C/CCF
barrier: 12.6 ± 0.4 kcal/mol
reaction energy: -28.8 ± 0.4 kcal/mol

reactant: C=CF.C=[O+]C
product: C=[O+]CC(C)F
barrier: 15.2 ± 0.4 kcal/mol
reaction energy: -22.9 ± 0.4 kcal/mol

reactant: C=CF.C=[O+]C
product: C/[O+]=C\CCF
barrier: 17.6 ± 0.5 kcal/mol
reaction energy: -27.7 ± 0.4 kcal/mol

reactant: C=CF.C=[O+]C
product: C[O+]1CC(F)C1
barrier: 23.7 ± 0.4 kcal/mol
reaction energy: -11.5 ± 0.4 kcal/mol

reactant: C=CF.C=[O+]C
product: C/[O+]=C\C(C)F
barrier: 25.5 ± 0.4 kcal/mol
reaction energy: -24.0 ± 0.4 kcal/mol

reactant: C=CF.C=[O+]C
product: C=C[O+](C)CF
barrier: 39.9 ± 0.4 kcal/mol
reaction energy: -6.7 ± 0.4 kcal/mol

reactant: C=CC(F)F.C=[O+]C
product: C=C[CH+]F.COCF
barrier: 12.9 ± 0.6 kcal/mol
reaction energy: 11.1 ± 0.6 kcal/mol

reactant: C=CC(F)F.C=[O+]C
product: C=[O+]CC(C)C(F)F
barrier: 15.1 ± 0.6 kcal/mol
reaction energy: -20.8 ± 0.6 kcal/mol

reactant: C=CC(F)F.C=[O+]C
product: C=C[CH+]F.C=O.CF
barrier: 55.7 ± 0.6 kcal/mol
reaction energy: 20.6 ± 0.6 kcal/mol

reactant: C=CS(C)(=O)=O.C=[O+]C
product: C=CS(C)(=O)=[O+]C.C=O
barrier: 54.9 ± 0.6 kcal/mol
reaction energy: 8.4 ± 0.6 kcal/mol

reactant: C=COC(C)=O.O=N[O-]
product: C=CON=O.CC(=O)[O-]
barrier: 33.8 ± 0.6 kcal/mol
reaction energy: 3.0 ± 0.6 kcal/mol

reactant: C=COC(C)=O.O=N[O-]
product: C#C.CC(=O)[O-].O=NO
barrier: 38.3 ± 0.7 kcal/mol
reaction energy: 24.3 ± 0.7 kcal/mol

reactant: C=COC(C)=O.O=N[O-]
product: CC(=O)OC(C[O-])N=O
barrier: 51.2 ± 2.1 kcal/mol
reaction energy: 9.4 ± 0.6 kcal/mol